[1,5] shift of a group, calculated barrier and reaction energy (gas phase, no zero-point energy; closed-shell steps only; from a machine-learned potential)

(barrier, reaction energy; kcal/mol)
CS[SiH2]CC1=C(C)C(F)N=C1 → CS[SiH2]CC1=CN=CC1(C)F: 49.1 ± 0.8, 6.5 ± 0.8
Cc1ccc(/C=C\C(=O)O)cc1 → CC1=CC(O)/C(=C\C=C=O)C=C1: 60.9 ± 0.5, 47.6 ± 0.5
C=NCC1=C(O)C(BO)C=C1 → C=NCC1=CC(BO)C=C1O: 11.8 ± 0.8, 5.9 ± 0.8
OC1=CC(=S)CC1 → C=C(O)/C=C1\CS1: 61.2 ± 0.5, 33.2 ± 0.5
O=C(O)/C=C\CC(=O)O → C=C/C=C(/O)OC(=O)O: 58.7 ± 0.4, 24.2 ± 0.4
CC1C(=O)CN(N)/C1=N/C#N → CN=C=NC1=CC(=O)CN1N: 86.0 ± 2.2, 20.6 ± 0.8
C[Si](C)(Cl)Cc1ccc(N)cc1 → C=C1C=CC(N)([Si](C)(C)Cl)C=C1: 86.8 ± 0.9, 31.8 ± 0.8
C=C(C)/C=C\C(=O)O → C/C(=C/C=C=O)CO: 49.3 ± 0.4, 23.0 ± 0.3
CC#C/C=C/C(=O)O → CC(O)=C=CC=C=O: 110.8 ± 0.3, 25.1 ± 0.3
C=NC1C/C1=N/C(=O)Cl → C=NC1OC(Cl)=NC1=C: 21.4 ± 0.6, -22.6 ± 0.6
C#C/C=C\C(=O)O → O=C=CC=C=CO: 64.8 ± 0.3, 22.7 ± 0.3
COCC1CC=CN=N1 → COCC1C=NN=CC1: 56.3 ± 0.7, -6.0 ± 0.6